Isomers, calculated energies in kJ/mol (gas phase, electronic energies; best shapes found; ±2 kJ/mol)

Cc1nc(Br)no1  0
N=C(Br)N1CC1=O  72
C=C1N=C(Br)NO1  133
C=C1[N-]C(Br)=N[OH+]1  283

---

Sc1ccc(Cl)cc1  0
S=C1C=CC(Cl)C=C1  93
S=C1C=CC(Cl)=CC1  101
ClC1=CC=C2SC2C1  207

---

COCCC(=O)/N=C/C(N)=O  0
COC/C=C(O)/N=C/C(N)=O  36
COCCC(=O)/N=C/C(=N)O  54
COCC1O/C1=N/CC(N)=O  140

---

C=N[C@](O)(Cl)[C@H]1CC1=O  0
C=N[C@@]1(Cl)O[C@]2(O)C[C@@H]21  27
O/C(Cl)=N\COC1=CC1  94